Isomers, calculated energies in kcal/mol (gas phase, no zero-point energy; best shapes found; from a machine-learned potential)

F/C(S)=C1/CCNS1  0.0
C=C(SNC)C(F)=S  9.1 ± 0.6
CNSC1=C(F)SC1  19.3 ± 0.6

CC/C=C(\C)C(N)=O  0.0
CC/C=C(\C)C(=N)O  10.2 ± 0.6
CCC(N)C(C)=C=O  24.5 ± 0.6
CCCC1(C)NC1=O  32.4 ± 0.6

C/C=C(\F)C(CC)OCCl  0.0
CC[C@H]1OC[C@]1(F)[C@@H](C)Cl  0.0
CCC(OC)/C(F)=C(/C)Cl  4.7 ± 0.7

CB[C@H](O)[C@H](C)/C=C/CCl  0.0
B[C@H](O)[C@H](C)/C=C/CCCl  12.6 ± 0.7
B[C@H](O)[C@H](C)C(=C)CCCl  12.6 ± 0.7
B[C@H](O)[C@H](C)[C@@H]1C[C@H]1CCl  18.2 ± 0.7

[O-][N+]1=C(O)SCC1O  0.0
OC1=NOSCC1O  14.7 ± 0.6
O=N[C@]1(O)SC[C@@H]1O  23.3 ± 0.6
O=NC(=O)C(O)CS  27.0 ± 2.1
O=NC(=[OH+])C(O)C[S-]  54.1 ± 2.1

N#C/C=C/C=O  0.0
N#C/C=C\C=O  0.4 ± 0.4
N#CC=C=CO  24.2 ± 0.4
N#CC#CCO  26.3 ± 0.4
N#C/C=C\[C]O  50.3 ± 0.4
N=C=CC#CO  54.4 ± 0.4

NC1C=C1C=O  0.0
[NH2+]=CC=C=C[O-]  4.9 ± 0.5
N[C@H]1C2=CO[C@H]21  48.4 ± 0.4

C=C1C[C@H](C)C[C@@]1(C)CN  0.0
C=C(C)C/C(C)=C(\C)CN  15.9 ± 0.7
C=C(C)/C=C(\C)C(C)CN  16.4 ± 0.7
C=C(C)C[C@H](C)[C@@]1(C)CN1  25.4 ± 0.7

C=C(F)/C=C\CF  0.0
F/C=C/C1(F)CC1  9.8 ± 0.5
C=C[C@@]1(F)C[C@H]1F  12.5 ± 0.5
FC[C@H]1[C@H]2C[C@@]12F  33.9 ± 0.5
FCC1=CC1CF  34.0 ± 0.5

CCCC(O)(/C=N/C)NS  0.0
CCCC(S)(/C=N/C)NO  31.3 ± 0.7
CCCC([S-])(/C=N/C)[NH2+]O  39.0 ± 0.7